Isomers by computed energy, kcal/mol (electronic energies, gas phase; best shapes found; machine-learned potential, ±0.6 kcal/mol)

| isomer | energy |
|---|---|
| C/C=C(\C)N(N)C=O | 0.0 |
| CC/C(CC=O)=N\N | 5.0 |
| C/C=C1\CC(O)N1N | 22.3 |

| isomer | energy |
|---|---|
| CS(=O)([O-])=CC(=O)Cl | 0.0 |
| CS(=O)(=O)/C([O-])=C/Cl | 19.0 |
| C=S([O-])(O)=CC(=O)Cl | 41.9 |
| CS([O-])(O)#CC(=O)Cl | 58.9 |

| isomer | energy |
|---|---|
| C[C@@H]1[C@@H]2C=C[C@@]1(C)[SiH2]C2 | 0.0 |
| C#CCC[SiH2]/C(C)=C/C | 39.7 |
| CCC1(C)C=C=CC[SiH2]1 | 40.4 |
| C=C=C=CC(C)([SiH3])CC | 54.3 |

| isomer | energy |
|---|---|
| CC1=NCOC1CCl | 0.0 |
| C=NC(Cl)(C=O)CC | 10.9 |
| C=NC(C)(C=O)CCl | 13.8 |

| isomer | energy |
|---|---|
| N#CC(=O)C1(C#N)N=C1F | 0.0 |
| N#CC1(C2=NC2=O)N=C1F | 31.1 |
| N#CC1=NC1(F)N=C=C=O | 36.5 |

| isomer | energy |
|---|---|
| CCC1(C)C=NC(C)(C)C1 | 0.0 |
| C=C1CNCC(C)(CC)C1 | 11.0 |
| C=C(C)CC(C)(C=N)CC | 19.5 |